Calculated reaction energies (gas phase, no zero-point energy; reactants and products apart; closed-shell steps only)

{
  "reactant": "C=NCC(N)(O)C(C)(C)O",
  "reactions_kcal_mol": [
    {
      "product": "C=NCC(=O)C(C)(C)O.N",
      "reaction_energy": 12,
      "error": 1,
      "type": "loss of ammonia"
    },
    {
      "product": "C=NCC(=N)C(C)(C)O.O",
      "reaction_energy": 15,
      "error": 1,
      "type": "loss of water"
    },
    {
      "product": "C=N/C=C(\\O)C(C)(C)O.N",
      "reaction_energy": 15,
      "error": 1,
      "type": "loss of ammonia"
    },
    {
      "product": "C=NCC(N)(O)C(=C)C.O",
      "reaction_energy": 19,
      "error": 1,
      "type": "loss of water"
    },
    {
      "product": "C=NCC(N)=O.CC(C)O",
      "reaction_energy": 4,
      "error": 1
    }
  ]
}

---

{
  "reactant": "CC[SiH2]CCl.O=C1S[C@H]2C[C@@H]12",
  "reactions_kcal_mol": [
    {
      "product": "CC[Si@H](CCl)O[C@H]1S[C@H]2C[C@@H]12",
      "reaction_energy": -34,
      "error": 1,
      "type": "addition"
    }
  ]
}

---

{
  "reactant": "CC(C)(F)C(=C=O)CCl",
  "reactions_kcal_mol": [
    {
      "product": "C=C(C(=O)Cl)C(C)(C)F",
      "reaction_energy": -8,
      "error": 1,
      "type": "[1,3] shift of a group"
    },
    {
      "product": "CC(C)=C(CCl)C(=O)F",
      "reaction_energy": -15,
      "error": 1,
      "type": "[1,3] shift of a group"
    },
    {
      "product": "C=C(C)C(=C=O)CCl.F",
      "reaction_energy": 14,
      "error": 1,
      "type": "loss of hydrogen fluoride"
    },
    {
      "product": "CC(C)(F)/C(C=O)=C\\Cl",
      "reaction_energy": 2,
      "error": 1,
      "type": "[1,3] hydrogen shift"
    },
    {
      "product": "C=C(C)F.OC#CCCl",
      "reaction_energy": 59,
      "error": 1
    },
    {
      "product": "C[C@]1(F)CC(=O)[C@@H]1CCl",
      "reaction_energy": -1,
      "error": 1
    },
    {
      "product": "CC1(F)CC(O)=C1CCl",
      "reaction_energy": 8,
      "error": 1
    }
  ]
}

---

{
  "reactant": "C=C([SiH3])C(=N)N",
  "reactions_kcal_mol": [
    {
      "product": "C=C([SiH3])C#N.N",
      "reaction_energy": 10,
      "error": 1,
      "type": "loss of ammonia"
    },
    {
      "product": "C=C1[SiH2]NC1N",
      "reaction_energy": -1,
      "error": 1
    },
    {
      "product": "CC1([SiH3])NC1=N",
      "reaction_energy": 30,
      "error": 1
    },
    {
      "product": "C=CC(=N)N[SiH3]",
      "reaction_energy": -13,
      "error": 1
    }
  ]
}

---

{
  "reactant": "C[C@H]1CC(C)(C)O[C@]1(Cl)N=O",
  "reactions_kcal_mol": [
    {
      "product": "C=C(C)C[C@H](C)[C@@](O)(Cl)N=O",
      "reaction_energy": 11,
      "error": 1
    }
  ]
}

---

{
  "reactant": "C=C1[C@H](F)C[C@]1(N)O",
  "reactions_kcal_mol": [
    {
      "product": "C=C1C(=O)CC1F.N",
      "reaction_energy": 8,
      "error": 1,
      "type": "loss of ammonia"
    },
    {
      "product": "C=C(C(N)=O)C(C)F",
      "reaction_energy": -33,
      "error": 1
    },
    {
      "product": "C=C1C(=N)CC1F.O",
      "reaction_energy": 13,
      "error": 1,
      "type": "loss of water"
    },
    {
      "product": "C=C1C(N)=CC1F.O",
      "reaction_energy": 13,
      "error": 1,
      "type": "loss of water"
    },
    {
      "product": "C=C1C=CC1(N)O.F",
      "reaction_energy": 17,
      "error": 1,
      "type": "loss of hydrogen fluoride"
    }
  ]
}

---

{
  "reactant": "C[BH-](C)N(C#[O+])CCC#N",
  "reactions_kcal_mol": [
    {
      "product": "CB(C)N(C=O)CCC#N",
      "reaction_energy": -44,
      "error": 1,
      "type": "[1,3] hydrogen shift"
    },
    {
      "product": "CBN(CCC#N)C(C)=O",
      "reaction_energy": -38,
      "error": 1,
      "type": "[1,3] shift of a group"
    },
    {
      "product": "C=CC#N.C[BH-](C)NC#[O+]",
      "reaction_energy": 20,
      "error": 1
    },
    {
      "product": "CBN1CCC(C)=NC1=O",
      "reaction_energy": -36,
      "error": 1
    }
  ]
}

---

{
  "reactant": "CC1C(=O)NCN1C",
  "reactions_kcal_mol": [
    {
      "product": "CC1C(O)=NCN1C",
      "reaction_energy": 11,
      "error": 1,
      "type": "[1,3] hydrogen shift"
    },
    {
      "product": "C=[N+](C)C(C)C(=N)[O-]",
      "reaction_energy": 56,
      "error": 1,
      "type": "ring opening"
    },
    {
      "product": "CC1C([O-])=NC[NH+]1C",
      "reaction_energy": 33,
      "error": 1,
      "type": "hydrogen shift"
    },
    {
      "product": "C=CC(=O)NCNC",
      "reaction_energy": 12,
      "error": 1
    },
    {
      "product": "C=NCN/C(O)=C/C",
      "reaction_energy": 34,
      "error": 1
    },
    {
      "product": "CC1=C(O)NCN1C",
      "reaction_energy": 27,
      "error": 1,
      "type": "[1,3] hydrogen shift"
    },
    {
      "product": "CCN(C)CN=C=O",
      "reaction_energy": 11,
      "error": 1
    }
  ]
}

---

{
  "reactant": "CCN/C(F)=C/O",
  "reactions_kcal_mol": [
    {
      "product": "C=C.N=C(F)CO",
      "reaction_energy": 11,
      "error": 1,
      "type": "loss of ethylene"
    }
  ]
}

---

{
  "reactant": "CC(=O)C(O)Br.CC(=O)CC#N",
  "reactions_kcal_mol": [
    {
      "product": "CC(=O)C=C=N[C@](C)(O)[C@@H](O)Br",
      "reaction_energy": 9,
      "error": 1,
      "type": "addition"
    },
    {
      "product": "C=C(O[C@](C)(O)CC#N)[C@@H](O)Br",
      "reaction_energy": 4,
      "error": 1,
      "type": "addition"
    },
    {
      "product": "C=C(OC(=N)CC(C)=O)C(O)Br",
      "reaction_energy": 7,
      "error": 1,
      "type": "addition"
    }
  ]
}

---

{
  "reactant": "C=C(C)C=C=N.C=CCOC=S",
  "reactions_kcal_mol": [
    {
      "product": "C=C(C)C(C#N)CCCOC=S",
      "reaction_energy": -47,
      "error": 1,
      "type": "addition"
    },
    {
      "product": "C=C(C)[C@H](C#N)[C@H](C)COC=S",
      "reaction_energy": -45,
      "error": 1,
      "type": "addition"
    },
    {
      "product": "C=CCOC([S-])C/C(C)=C\\C#[NH+]",
      "reaction_energy": 30,
      "error": 2,
      "type": "addition"
    },
    {
      "product": "C=C(C=C=N)CCCCOC=S",
      "reaction_energy": -24,
      "error": 1,
      "type": "addition"
    }
  ]
}

---

{
  "reactant": "OC[C@]1(Br)CS[C@@H]2C[Si@@H]2S1",
  "reactions_kcal_mol": [
    {
      "product": "C=C(Br)CO.S=CC[SiH]=S",
      "reaction_energy": 23,
      "error": 1
    },
    {
      "product": "C=C[Si@H]1SC[C@@](Br)(CO)S1",
      "reaction_energy": -34,
      "error": 1
    },
    {
      "product": "Br[C@H]1CS[C@@H]2C[Si@@H]2S1.C=O",
      "reaction_energy": 22,
      "error": 1,
      "type": "loss of formaldehyde"
    }
  ]
}